Computed reactions, easiest found (gas phase, electronic energies; reactants and products apart; closed-shell steps only; from a machine-learned potential)

{"reactant": "CC1(O)CC=NC(=O)C1=O", "reactions_kcal_mol": [{"product": "C=CNC(=O)C(=O)C(C)=O", "barrier": 54, "reaction_energy": -1, "error": 1}, {"product": "CC1(O)CC=NC1=O.[C-]#[O+]", "barrier": 56, "reaction_energy": -3, "error": 1, "type": "loss of carbon monoxide"}, {"product": "CC1=CC=NC(=O)C1=O.O", "barrier": 58, "reaction_energy": 9, "error": 1, "type": "loss of water"}, {"product": "C[C@@]12C[C@@H](NC(=O)C1=O)O2", "barrier": 67, "reaction_energy": 2, "error": 1}, {"product": "C=CN=C=O.CC(O)=C=O", "barrier": 67, "reaction_energy": 38, "error": 1, "type": "retro-[4+2] cycloaddition"}, {"product": "C/C(O)=C\\C=N/C(=O)C=O", "barrier": 74, "reaction_energy": 12, "error": 1}, {"product": "CC1(O)C=CN=C(O)C1=O", "barrier": 78, "reaction_energy": -1, "error": 1, "type": "[1,5] hydrogen shift"}, {"product": "C.O=C1CC=NC(=O)C1=O", "barrier": 97, "reaction_energy": 21, "error": 1, "type": "loss of methane"}]}
{"reactant": "CN(S)C(N)=S.NCC#CCS", "reactions_kcal_mol": [{"product": "CN(S)C(N)(S)NCC#CCS", "barrier": 40, "reaction_energy": 7, "error": 1, "type": "addition"}]}
{"reactant": "NC(N)OC(=O)F", "reactions_kcal_mol": [{"product": "N=CN.O=C(O)F", "barrier": 5, "reaction_energy": 11, "error": 1}, {"product": "N[C@@H]1N[C@](O)(F)O1", "barrier": 63, "reaction_energy": 20, "error": 1}]}
{"reactant": "C/C=C/N=C=C(F)CC", "reactions_kcal_mol": [{"product": "CC/C(F)=C1/N=CC1C", "barrier": 34, "reaction_energy": -7, "error": 1, "type": "ring closure (ring of 4)"}, {"product": "CC=C=C=N/C=C/C.F", "barrier": 70, "reaction_energy": 15, "error": 1, "type": "loss of hydrogen fluoride"}, {"product": "CCC#C/N=C\\C(C)F", "barrier": 71, "reaction_energy": 1, "error": 1, "type": "[1,5] shift of a group"}]}
{"reactant": "CC(C)C#CCNN", "reactions_kcal_mol": [{"product": "CC(C)C#CC=N.N", "barrier": 64, "reaction_energy": -13, "error": 1, "type": "loss of ammonia"}, {"product": "C=N.CC(C)C#CN", "barrier": 68, "reaction_energy": 2, "error": 1}, {"product": "CC=C=C(C)CNN", "barrier": 86, "reaction_energy": -1, "error": 2, "type": "[1,3] shift of a group"}]}
{"reactant": "CC[C@@H]1COC[C@@H]1C", "reactions_kcal_mol": [{"product": "C=C(CC)C(C)CO", "barrier": 85, "reaction_energy": 7, "error": 1}]}
{"reactant": "CC1CP1C=S.FC1=C=NNC1", "reactions_kcal_mol": [{"product": "C[C@@H]1CP1[C@@H]1S[C@]2(F)CNN=C12", "barrier": 0, "reaction_energy": -77, "error": 1, "type": "[2+2] cycloaddition"}]}
{"reactant": "O=C1CCPCS1", "reactions_kcal_mol": [{"product": "C=PCCC(O)=S", "barrier": 52, "reaction_energy": 20, "error": 1}, {"product": "C=PCSC(=C)O", "barrier": 57, "reaction_energy": 35, "error": 1}, {"product": "C=PCCC(=O)S", "barrier": 63, "reaction_energy": 18, "error": 1}, {"product": "OC1=CCPCS1", "barrier": 65, "reaction_energy": 14, "error": 1, "type": "[1,3] hydrogen shift"}, {"product": "C=[PH]1CCC(=O)S1", "barrier": 66, "reaction_energy": 16, "error": 2, "type": "[1,2] shift of a group"}, {"product": "O=C=CCPCS", "barrier": 68, "reaction_energy": 28, "error": 1}, {"product": "C=PCC.O=C=S", "barrier": 96, "reaction_energy": 10, "error": 1}, {"product": "C=PCSC(C)=O", "barrier": 98, "reaction_energy": 15, "error": 1}]}